Calculated relative energies of isomers, eV (electronic energies, gas phase; best shapes found; machine-learned potential, ±0.03 eV)

CS(=O)C(=O)CC(=O)[O-]  0.00
CS(=O)C(=O)/C=C(\[O-])O  0.02
COC(=O)CC(=O)S[O-]  0.16